Loss of carbon monoxide, calculated barrier and reaction energy (electronic energies, gas phase; products apart; closed-shell steps only)

barrier, reaction energy in kJ/mol
CC(C/C=C/O)C(=O)F → CC(F)C/C=C/O.[C-]#[O+]: 380 ± 3, +68 ± 3
CCC(CC)(C[SiH3])C(=O)F → CCC(F)(CC)C[SiH3].[C-]#[O+]: 367 ± 3, +54 ± 3
C/C=C(Br)/C(C=O)=N\C → C/C=C(\Br)[C]NC.[C-]#[O+]: 237 ± 3, +135 ± 3
C[C@H]1C[C@@](C)(C=O)C(=O)O1 → CC1=C(O)OC(C)C1.[C-]#[O+]: 214 ± 2, +101 ± 2
O=C1C2OP1CS2 → C=POC=S.[C-]#[O+]: 187 ± 2, +44 ± 2
C/C(C=O)=C\O → C/C=C\O.[C-]#[O+]: 387 ± 1, +34 ± 1